Calculated reaction energies (gas phase, electronic energies; reactants and products apart; machine-learned potential, ±0.7 kcal/mol)

Start: CBC#CF.CC[SiH](C)S
1. BC#CF.CC[Si](C)(C)S; energy change 0.9 kcal/mol
2. C.CC[SiH](S)CBC#CF; energy change -5.6 kcal/mol
3. CB=C[C@H](F)C[Si@@H](S)CC; energy change -27.7 kcal/mol